Lowest calculated barriers found (electronic energies, gas phase; products apart; closed-shell steps only; machine-learned potential)

CP1OC=C(CCN)C1(C)Br
- CC1(C)C(CCN)=COP1Br: Ea = 31 ± 1 kcal/mol; energy change -17 ± 1 kcal/mol
- C=C1COP(C)C1(C)Br.C=N: Ea = 57 ± 1 kcal/mol; energy change 29 ± 1 kcal/mol
- CP1O[C][C@H](CCN)[C@@]1(C)Br: Ea = 69 ± 1 kcal/mol; energy change 50 ± 1 kcal/mol  ([1,2] hydrogen shift)
- C=P[C@](C)(Br)[C@@H](C=O)CCN: Ea = 70 ± 1 kcal/mol; energy change 33 ± 1 kcal/mol
- C=P[C@](C)(Br)[C@H](C=O)CCN: Ea = 70 ± 1 kcal/mol; energy change 32 ± 1 kcal/mol
- C=C(CCN)C(C)(Br)[P+](=C)[O-]: Ea = 84 ± 2 kcal/mol; energy change 23 ± 1 kcal/mol
CC[C@](C)(N)O[C@@H](C)N
- CC(N)O.CCC(C)=N: Ea = 51 ± 1 kcal/mol; energy change 12 ± 1 kcal/mol
- CC=N.CCC(C)(N)O: Ea = 52 ± 1 kcal/mol; energy change 14 ± 1 kcal/mol
- C/C=C(\C)N.CC(N)O: Ea = 54 ± 1 kcal/mol; energy change 17 ± 1 kcal/mol
- CC.CC(=N)OC(C)N: Ea = 103 ± 1 kcal/mol; energy change 7 ± 1 kcal/mol  (loss of ethane)
CCC(=O)C(Cl)C=O
- CC/C(O)=C/Cl.[C-]#[O+]: Ea = 45 ± 1 kcal/mol; energy change 4 ± 1 kcal/mol  (loss of carbon monoxide)
- CC/C(O)=C(\Cl)C=O: Ea = 57 ± 1 kcal/mol; energy change -5 ± 1 kcal/mol  ([1,3] hydrogen shift)
- CC=C=O.O/C=C/Cl: Ea = 57 ± 1 kcal/mol; energy change 36 ± 1 kcal/mol
- CC=C=O.O/C=C\Cl: Ea = 58 ± 1 kcal/mol; energy change 32 ± 1 kcal/mol
- CCC(=O)/C(Cl)=C\O: Ea = 62 ± 1 kcal/mol; energy change -6 ± 1 kcal/mol  ([1,3] hydrogen shift)
- C/C=C1\O[C@H](O)[C@H]1Cl: Ea = 63 ± 1 kcal/mol; energy change 19 ± 1 kcal/mol
- C/C=C1/O[C@H](O)[C@@H]1Cl: Ea = 63 ± 1 kcal/mol; energy change 18 ± 1 kcal/mol
C=COC(=C)SN
- C#C.CC(=O)SN: Ea = 56 ± 1 kcal/mol; energy change 8 ± 1 kcal/mol  (loss of acetylene)
- C#CSN.CC=O: Ea = 57 ± 1 kcal/mol; energy change 23 ± 1 kcal/mol  (loss of acetaldehyde)
- C=CCC(=O)SN: Ea = 59 ± 1 kcal/mol; energy change -28 ± 1 kcal/mol  ([1,3] shift of a group)
C[C@H]1C[C@@](C)(CC=N)CC1=S
- C[C@H]1C[C@@]2(C)C=CN[C@]1(S)C2: Ea = 65 ± 2 kcal/mol; energy change -9 ± 1 kcal/mol
- C=CCC(C)(CC=N)CC=S: Ea = 73 ± 2 kcal/mol; energy change 26 ± 1 kcal/mol
- C.CC1CC(CC=N)=CC1=S: Ea = 97 ± 1 kcal/mol; energy change 12 ± 1 kcal/mol  (loss of methane)
- C/C(=C/C=N)CC(=S)C(C)C: Ea = 101 ± 1 kcal/mol; energy change 14 ± 1 kcal/mol
- C[C@H]1C[C@@](C)(CC#N)CC1=S.[H][H]: Ea = 103 ± 2 kcal/mol; energy change 13 ± 1 kcal/mol  (loss of hydrogen)
S[C@H]1C[C@H]2CCC[C@@H]1C2
- C[C@H]1CCC[C@@H](C=S)C1: Ea = 71 ± 1 kcal/mol; energy change 10 ± 1 kcal/mol
- S=CCC1CCCCC1: Ea = 72 ± 1 kcal/mol; energy change 12 ± 1 kcal/mol
- C[C@H](S)[C@H]1CC=CCC1: Ea = 113 ± 1 kcal/mol; energy change 13 ± 1 kcal/mol